[R]C(C)=C=O: computed barriers for 15 substituents R (electronic energies, gas phase; closed-shell steps only; lowest routes found; from a machine-learned potential)

R = methoxymethyl: COCC(C)=C=O → COCC1CC1=O

| R | barrier (kJ/mol) | reaction energy (kJ/mol) |
|---|---|---|
| tert-butyl | 305 ± 1 | +79 ± 1 |
| fluoromethyl | 310 ± 2 | +86 ± 2 |
| methoxymethyl | 311 ± 1 | +86 ± 1 |
| chloromethyl | 311 ± 2 | +84 ± 2 |
| methyl | 312 ± 1 | +81 ± 1 |
| 2-oxopropyl | 313 ± 1 | +83 ± 1 |
| H | 318 ± 1 | +85 ± 1 |
| silyl | 318 ± 1 | +103 ± 1 |
| formyl | 318 ± 1 | +110 ± 1 |
| difluoromethyl | 319 ± 2 | +86 ± 2 |
| vinyl | 322 ± 1 | +100 ± 1 |
| cyano | 326 ± 2 | +94 ± 2 |
| dihydroxyboryl | 327 ± 2 | +108 ± 2 |
| trifluoromethyl | 332 ± 2 | +86 ± 2 |
| carbamoyl | 333 ± 2 | +93 ± 2 |